Isomers by computed energy, kcal/mol (gas phase, no zero-point energy; best shapes found; from a machine-learned potential, ±0.6 kcal/mol)

| isomer | energy |
|---|---|
| CC(OC=O)C(C)(C)F | 0.0 |
| CC(C)(F)C(O)CC=O | 12.1 |
| CC(C)(F)[C@@H]1C[C@H](O)O1 | 19.9 |

---

| isomer | energy |
|---|---|
| NCSC(=O)C(=S)Br | 0.0 |
| OC1(C(=S)Br)NCS1 | 16.4 |
| NCSC12O[S+]1[C-]2Br | 37.4 |

---

| isomer | energy |
|---|---|
| CC1(C)C=COC1=O | 0.0 |
| C[C@@]12C[C@@H]1COC2=O | 6.0 |
| CC(=O)/C(C)=C\C=O | 16.7 |

---

| isomer | energy |
|---|---|
| C=C[C@@H](C)[C@@]1(F)O[C@H]1C | 0.0 |
| C=C1[C@@H](C)[C@]1(F)[C@H](C)O | 12.8 |
| C[C@@H]1O[C@]2(C)[C@@H](C)[C@]12F | 14.2 |

---

| isomer | energy |
|---|---|
| C#C/C=C(/N)C(=C)O | 0.0 |
| NC1=C(O)CC=C=C1 | 12.2 |
| C#CCC(=[NH2+])C(=C)[O-] | 15.5 |

---

| isomer | energy |
|---|---|
| C/C=C/CBO | 0.0 |
| C/C=C/C1[BH2-][OH+]1 | 54.8 |
| CC[C@@H]1[C@H]2[BH2-][O+]21 | 64.7 |